Isomers by computed energy, kcal/mol (gas phase, electronic energies; best shapes found; from a machine-learned potential, ±0.5 kcal/mol)

| isomer | energy |
|---|---|
| O=C=CCPBr | 0 |
| O=C(Br)C1CP1 | 2 |
| O=C1CPC1Br | 7 |
| O[C@@]1(Br)[C@H]2CP21 | 24 |
| C=[PH]=CC(=O)Br | 31 |
| O/C(Br)=C1/CP1 | 31 |

| isomer | energy |
|---|---|
| C=CCC(C=O)OC(C)=O | 0 |
| C=CCO/C=C/OC(C)=O | 21 |
| C=CCO/C=C/OC(=C)O | 47 |

| isomer | energy |
|---|---|
| Cc1n[nH]/c(=N/O)o1 | 0 |
| CC1=NNC2(NO2)O1 | 15 |
| Cc1n[nH+]c(N[O-])o1 | 16 |

| isomer | energy |
|---|---|
| CS/C(=C/N)NN | 0 |
| CSC(C=N)NN | 2 |
| CS[C@@H]1[C@H](N)N1N | 15 |

| isomer | energy |
|---|---|
| C=CC(OC)C(C)=O | 0 |
| COC1(C(C)=O)CC1 | 2 |
| C=C(O)C1(OC)CC1 | 14 |

| isomer | energy |
|---|---|
| CCC(CCl)C[SiH2]O | 0 |
| C[C@@H](O)[C@H](C[SiH3])CCl | 39 |
| C[C@@H]([C@@H](C)O)[C@@H]([SiH3])Cl | 41 |